Ring closure (ring of 4), calculated reaction energy and barrier (gas phase, no zero-point energy)

reaction energy, barrier in kcal/mol
- C/C(Cl)=C(/N)C(Cl)=C=N → CC1(Cl)C(=N)C(Cl)=C1N: -14.8 ± 0.6, 22.1 ± 0.7
- O=C=C(C(=O)Cl)C1C=N1 → O=C1OC(Cl)=C1C1C=N1: 25.1 ± 0.6, 26.2 ± 0.6
- Cl/C=C/C12C=C(CC1)N=NC2 → Cl/C=C/[C@@]12CCC3=NN(C1)[C@H]32: -10.5 ± 0.8, 26.9 ± 0.8
- C=C=C1CSCCC1=C → C=C1CC2=C1CSCC2: -6.6 ± 0.6, 34.2 ± 0.6
- C=C(O)/C(CS)=C(/Br)CF → OC1=C(CS)C(Br)(CF)C1: -3.8 ± 0.7, 36.4 ± 0.7
- C=C(C=S)/C=C/C → CC1C=C(C=S)C1: 5.8 ± 0.5, 40.5 ± 0.5
- C=C(C=O)C(=C)CC → CCC1=C(C=O)CC1: 5.2 ± 0.3, 42.1 ± 0.3
- C=C/C(OC)=C(/C)CC → CCC1(C)CC=C1OC: 3.4 ± 0.4, 42.4 ± 0.4
- C=C/C(F)=C(/C)CCl → CC1(CCl)CC=C1F: 8.8 ± 0.6, 45.1 ± 0.6
- C=NC(=N)CC → CCC1=NCN1: 8.7 ± 0.4, 46.5 ± 0.4
- C#CC/C(C(=C)C)=C(\C)O → C#CCC1=C(C)CC1(C)O: 2.4 ± 0.4, 48.2 ± 0.4
- C=CC(=C)OCC(C)S → CC(S)COC1=CCC1: 8.7 ± 0.6, 49.4 ± 0.7